Easiest reactions found, calculated (electronic energies, gas phase; reactants and products apart; closed-shell steps only; from a machine-learned potential)

# C1=NN2CC2C1.N=NC1CO1
  C1=N[N+](CN[N-]C2CO2)=CC1   activation energy 65.8 ± 2.2 kcal/mol   ΔE = 20.0 ± 2.1 kcal/mol


# CC(N)(Br)C(=O)Br
  Br.CC(=N)C(=O)Br   activation energy 26.7 ± 0.5 kcal/mol   ΔE = 17.1 ± 0.6 kcal/mol  (loss of hydrogen bromide)
  Br.CC1(Br)NC1=O   activation energy 60.8 ± 0.5 kcal/mol   ΔE = 43.7 ± 0.6 kcal/mol  (loss of hydrogen bromide)
  BrBr.CC(N)=C=O   activation energy 61.8 ± 2.1 kcal/mol   ΔE = 46.2 ± 0.5 kcal/mol
  Br.C=C(N)C(=O)Br   activation energy 72.5 ± 0.5 kcal/mol   ΔE = 18.4 ± 0.5 kcal/mol  (loss of hydrogen bromide)


# CB(ON)C1(C)CCS1
  C=C(CCS)B(C)ON   activation energy 48.4 ± 2.1 kcal/mol   ΔE = 2.7 ± 0.6 kcal/mol
  C=C.CB(ON)C(C)=S   activation energy 61.1 ± 2.1 kcal/mol   ΔE = 27.4 ± 0.7 kcal/mol  (retro-[2+2] cycloaddition)


# CC1SC=CS1.N/C=C(/O)F
  C[C@H]1SC[C@@H]([C@H](N)C(=O)F)S1   activation energy 17.5 ± 0.8 kcal/mol   ΔE = -44.1 ± 0.8 kcal/mol  (addition)
  C[C@H]1SC[C@@H]([C@](O)(F)C=N)S1   activation energy 38.1 ± 0.8 kcal/mol   ΔE = -31.1 ± 0.8 kcal/mol  (addition)
  CC1SC=CS1.NCC(=O)F   activation energy 42.3 ± 0.8 kcal/mol   ΔE = -24.0 ± 0.8 kcal/mol  (hydrogen shift, carried by another molecule)
  CC1SC=CS1.F.NC=C=O   activation energy 46.3 ± 0.8 kcal/mol   ΔE = 12.4 ± 0.8 kcal/mol  (loss of hydrogen fluoride)


# CC/C(C)=N/P/C=C\CCl
  C=C/C=P/N=C(\C)CC.Cl   activation energy 34.1 ± 0.7 kcal/mol   ΔE = 10.3 ± 0.7 kcal/mol  (loss of hydrogen chloride)
  CC/C(C)=N/P1CC1CCl   activation energy 45.0 ± 2.1 kcal/mol   ΔE = -6.9 ± 0.7 kcal/mol
  CC[C@]1(C)N=[PH]=C[C@@H]1CCl   activation energy 65.6 ± 2.1 kcal/mol   ΔE = 25.6 ± 0.7 kcal/mol  (ring closure (ring of 5))


# CN/C(=C/C(C)(C)O)CS
  CNC1(CC(C)(C)O)CS1   activation energy 39.4 ± 0.7 kcal/mol   ΔE = 0.1 ± 0.7 kcal/mol
  C/N=C(\CS)CC(C)(C)O   activation energy 59.0 ± 0.7 kcal/mol   ΔE = -4.2 ± 0.7 kcal/mol  ([1,3] hydrogen shift)
  C=C(CS)NC.CC(C)=O   activation energy 61.2 ± 0.7 kcal/mol   ΔE = 8.2 ± 0.7 kcal/mol  (loss of acetone)
  CNC(=C=C(C)C)CS.O   activation energy 79.7 ± 0.7 kcal/mol   ΔE = 26.5 ± 0.7 kcal/mol  (loss of water)
  C.CNC(=C\S)/C=C(\C)O   activation energy 80.4 ± 0.7 kcal/mol   ΔE = 15.3 ± 0.7 kcal/mol  (loss of methane)
  CN[C@H](CS)[C@@H]1OC1(C)C   activation energy 83.6 ± 0.7 kcal/mol   ΔE = 14.7 ± 0.7 kcal/mol
  C.CN/C(=C/C(C)=O)CS   activation energy 83.7 ± 0.7 kcal/mol   ΔE = -0.1 ± 0.7 kcal/mol  (loss of methane)
  C=S.CN/C=C/C(C)(C)O   activation energy 113.9 ± 0.7 kcal/mol   ΔE = 29.2 ± 0.7 kcal/mol